Loss of methanethiol, calculated (electronic energies, gas phase; products apart; closed-shell steps only)

(reaction energy, barrier; kJ/mol)
C=CC(CBr)(NC)SC → C=C/C(CBr)=N/C.CS: +56 ± 3, 164 ± 3
CSC1(O)C=C1OC=O → CS.O=COC1=CC1=O: +33 ± 3, 174 ± 3
COC(F)(NC1CC1)SC → CO/C(F)=N/C1CC1.CS: +54 ± 3, 203 ± 3
[BH3-][O+](C)CS → BOC.CS: -135 ± 1, 232 ± 2
C=C(C(=N)SC)C(N)O → C=C(C#N)C(N)O.CS: +48 ± 3, 266 ± 3
COC(F)(NC1CC1)SC → CO/C(F)=N\C1CC1.CS: +72 ± 3, 267 ± 3
[BH3-][O+](C)CS → CS.[BH3-][O+]=C: +62 ± 2, 271 ± 1
C=CC(O)SSC → C=CC(O)=S.CS: +41 ± 2, 299 ± 9
C=C(C)C(C)(O)CS → C=C(C)C(C)=O.CS: +33 ± 2, 354 ± 2